Calculated reaction energies (gas phase, no zero-point energy; reactants and products apart; closed-shell steps only; ±0.7 kcal/mol)

reactant: C=NC(=C=O)CF
product: O=C1CN=C1CF
reaction energy: -1.1 kcal/mol

reactant: C=NC(=C=O)CF
product: C=NC(=C)C(=O)F
reaction energy: -20.7 kcal/mol

reactant: C=NC(=C=O)CF
product: C#N.OC#CCF
reaction energy: +32.7 kcal/mol

reactant: Cc1occc1F.N=C=C=CO
product: C[C@]12O[C@H](C=C1F)[C@@H](O)C2=C=N
reaction energy: -22.7 kcal/mol

reactant: Cc1occc1F.N=C=C=CO
product: CC1=C(F)CC(/C(C#N)=C/O)O1
reaction energy: -47.0 kcal/mol

reactant: Cc1occc1F.N=C=C=CO
product: CC1=C(F)C(/C(C#N)=C/O)CO1
reaction energy: -45.5 kcal/mol

reactant: CCC(C)/C(O)=C\S
product: CC[C@H](C)[C@@]1(O)CS1
reaction energy: -0.7 kcal/mol

reactant: CCC(C)/C(O)=C\S
product: CCC(C)C(=O)CS
reaction energy: -9.9 kcal/mol

reactant: CCC(C)/C(O)=C\S
product: C/C=C(\O)CS.C=C
reaction energy: +25.4 kcal/mol

reactant: CCC(C)/C(O)=C\S
product: CC[C@H](C)[C@@H](O)C=S
reaction energy: +2.2 kcal/mol

reactant: CCC(C)/C(O)=C\S
product: C/C=C(\O)C=S.CC
reaction energy: +12.1 kcal/mol

reactant: CCC(C)/C(O)=C\S
product: C.CC/C=C(\O)C=S
reaction energy: +10.2 kcal/mol

reactant: C/C=C/SC/C=N\C(O)CO
product: C/C=C/SCC=N.O=CCO
reaction energy: +13.7 kcal/mol

reactant: C/C=C/SC/C=N\C(O)CO
product: C/C=C/SC/C=N\C=C/O.O
reaction energy: +7.3 kcal/mol

reactant: C/C=C/SC/C=N\C(O)CO
product: C#CC.OCC(O)/N=C\CS
reaction energy: +35.2 kcal/mol

reactant: C/C=C/SC/C=N\C(O)CO
product: C[C@H]1CSCC=N[C@@]1(O)CO
reaction energy: -17.6 kcal/mol

reactant: CC1=C[C@](C)(/C=N/P)O[C@@H]1C
product: CC1=C[C@](C)(/C=[NH+]/[PH-])O[C@@H]1C
reaction energy: +14.6 kcal/mol

reactant: CC1=C[C@](C)(/C=N/P)O[C@@H]1C
product: C.Cc1cc(/C=N/P)oc1C
reaction energy: +1.1 kcal/mol

reactant: CC1=C[C@](C)(/C=N/P)O[C@@H]1C
product: CC(=C/C(C)(C)C=O)/C=N/P
reaction energy: +7.1 kcal/mol

reactant: C[C@]12CCN[C@@]1(Cl)C2
product: C=C1NCCC1(C)Cl
reaction energy: -16.6 kcal/mol

reactant: C[C@]12CCN[C@@]1(Cl)C2
product: CC12CCN=C1C2.Cl
reaction energy: +48.0 kcal/mol

reactant: C[C@]12CCN[C@@]1(Cl)C2
product: C[C@]12[CH-]C[NH2+][C@@]1(Cl)C2
reaction energy: +71.5 kcal/mol

reactant: C[C@]12CCN[C@@]1(Cl)C2
product: CC1(C)CCN=C1Cl
reaction energy: -22.2 kcal/mol

reactant: NCCCC=C=CCO
product: C=C=C=CCCCN.O
reaction energy: +19.0 kcal/mol

reactant: NCCCC=C=CCO
product: NCCCCC1=CCO1
reaction energy: -1.4 kcal/mol

reactant: C=CC(=C)OC(C)C(N)=O
product: C=CC(=C)OC(C)C(=N)O
reaction energy: +12.7 kcal/mol

reactant: C=CC(=C)OC(C)C(N)=O
product: C[C@H]1OC2=CCO[C@]1(N)C2
reaction energy: +44.3 kcal/mol

reactant: C=CC(=C)OC(C)C(N)=O
product: C[C@H]1OC2=CCO[C@@]1(N)C2
reaction energy: +45.0 kcal/mol

reactant: C=CC(=C)OC(C)C(N)=O
product: C[C@H]1OC2=CC[C@]1(N)OC2
reaction energy: +59.6 kcal/mol

reactant: C=CC(=C)OC(C)C(N)=O
product: C=CC(=C)OC(C)=C=O.N
reaction energy: +49.9 kcal/mol